Isomers, calculated energies in kJ/mol (gas phase, no zero-point energy; best shapes found; from a machine-learned potential, ±3 kJ/mol)

CC(C)(F)C(=O)Cl  0
C=C(O)C(C)(F)Cl  68
C[C@@]1(Cl)C[C@@]1(O)F  109
C[C@]1(F)C[C@]1(O)Cl  127

CC[C@]1(C)CSC[C@@H]1[SiH3]  0
CCC(C)(C)C([SiH3])C=S  72
C=C([SiH3])C(C)(CC)CS  81

O[SiH2][C@H]1CNC[C@@H]1CBr  0
C=C([SiH2]O)C(CN)CBr  31
NC[C@H](CBr)[C@@H]1C[Si@H]1O  90

CCC#CC(=N)C(C)=O  0
CC=C=C=C(N)C(C)=O  12
C=C(O)C(=N)C#CCC  15
CC(=O)C(N)=C=C1CC1  68

C=C(/C(O)=N\O)N(O)CC  0
CCN(O)C(C)(C=O)N=O  60
C=C(C(O)N=O)N(O)CC  78

CC1CC=C2C=CC2=N1  0
C=C1C2=C1NC(C)C=C2  142
C#CC1=C=CCC(C)N1  175
C#C[C@H]1C2=CC[C@@H](C)N21  226